Computed reactions and their energies (gas phase, no zero-point energy; reactants and products apart; ±4 kJ/mol)

reaction, reaction energy (kJ/mol)
C/N=C/N=C\N.CO[C@H]1S[C@@H]1N -> CN/C=N\[C@H](N)[C@]1(N)S[C@@H]1OC | -47
C/N=C/N=C\N.CO[C@H]1S[C@@H]1N -> CO[C@@]1(N(C)/C=N\CN)S[C@@H]1N | -8
C/N=C/N=C\N.CO[C@H]1S[C@@H]1N -> CO[C@H]1S[C@@H]1NN(C)/C=N\CN | 120
C=C(C)OC=N.CCn1nco[pH]o1 -> C=C(C)OCNp1ocnn(CC)o1 | -142
ClC[C@H]1NN[C@](Cl)(Br)N1 -> Br.ClCC1NN=C(Cl)N1 | 22
ClC[C@H]1NN[C@](Cl)(Br)N1 -> Cl.ClCC1NN=C(Br)N1 | 19
ClC[C@H]1NN[C@](Cl)(Br)N1 -> Cl.ClCC1N=C(Br)NN1 | 24